Easiest reactions found, calculated (gas phase, no zero-point energy; products apart; machine-learned potential, ±0.6 kcal/mol)

CC(=O)NC(=O)C=O
1. C/C(O)=N\C(=O)C=O; reaction energy 16.2 kcal/mol, activation energy 45.6 kcal/mol
2. CC(=O)/N=C(/O)C=O; reaction energy 17.6 kcal/mol, activation energy 52.2 kcal/mol
3. CC(=O)/N=C1\OC1O; reaction energy 45.0 kcal/mol, activation energy 54.3 kcal/mol
4. CC1=NC(=O)C(O)O1; reaction energy 7.7 kcal/mol, activation energy 58.2 kcal/mol
5. C=C1NC(=O)C(O)O1; reaction energy 13.9 kcal/mol, activation energy 59.9 kcal/mol
6. CC(=O)N[C]O.[C-]#[O+]; reaction energy 41.9 kcal/mol, activation energy 65.3 kcal/mol
7. C=C(O)NC(=O)C=O; reaction energy 16.8 kcal/mol, activation energy 73.8 kcal/mol
8. C.O=C=NC(=O)C=O; reaction energy 20.1 kcal/mol, activation energy 91.4 kcal/mol